Calculated reactions, lowest barriers found (electronic energies, gas phase; products apart; ±0.5 kcal/mol)

Reactant: C=C(N)[SiH](S)CN
Product: CC(=[NH2+])[SiH]([S-])CN
Barrier: 30.2 kcal/mol
Reaction energy: 0.4 kcal/mol

Reactant: C=C(N)[SiH](S)CN
Product: NC[SiH]([S-])CC=[NH2+]
Barrier: 50.2 kcal/mol
Reaction energy: 1.3 kcal/mol

Reactant: C=C(N)[SiH](S)CN
Product: C=C(N)[SiH]=S.CN
Barrier: 55.7 kcal/mol
Reaction energy: 21.1 kcal/mol

Reactant: C=C(N)[SiH](S)CN
Product: N[C]CC[SiH](N)S
Barrier: 63.8 kcal/mol
Reaction energy: 8.6 kcal/mol

Reactant: C=C(N)[SiH](S)CN
Product: CC(=N)[SiH](S)CN
Barrier: 66.7 kcal/mol
Reaction energy: -0.1 kcal/mol

Reactant: C=C(N)[SiH](S)CN
Product: [CH-]=C([NH3+])[SiH](S)CN
Barrier: 71.4 kcal/mol
Reaction energy: 64.0 kcal/mol